Computed reactant, transition state and product (gas phase, electronic energies; ±3 kJ/mol)

C[SiH2]/C(C)=C(O)/N=C\N → C[SiH2]C(C)/C(O)=N\C=N ([1,5] hydrogen shift)

21
reactant, positions in Å
C -0.69 -1.41 -2.83
Si -1.36 -0.25 -1.53
C -0.31 -0.22 0.00
C -0.82 -0.83 1.28
C 0.94 0.27 -0.09
O 1.39 0.74 -1.30
N 1.95 0.30 0.88
C 1.75 0.97 1.95
N 0.63 1.66 2.31
H -0.63 -2.42 -2.44
H 0.31 -1.09 -3.13
H -1.33 -1.42 -3.72
H -1.52 1.11 -2.11
H -2.71 -0.71 -1.10
H -0.00 -1.09 1.96
H -1.37 -1.75 1.06
H -1.51 -0.18 1.82
H 2.32 0.94 -1.18
H 2.55 1.01 2.68
H 0.69 2.32 3.06
H -0.11 1.75 1.63

21
transition state, 106 kJ/mol above the reactant
C -1.08 -1.20 -2.60
Si -1.31 0.16 -1.34
C -0.18 0.01 0.14
C -0.56 -1.07 1.15
C 1.21 0.22 -0.07
O 1.65 0.30 -1.34
N 2.13 0.50 0.85
C 1.69 1.14 1.95
N 0.43 1.34 2.24
H -1.18 -2.18 -2.14
H -0.09 -1.13 -3.05
H -1.82 -1.12 -3.39
H -1.13 1.48 -1.99
H -2.69 0.09 -0.80
H 0.23 -1.23 1.89
H -0.74 -2.02 0.65
H -1.47 -0.80 1.70
H 2.55 0.62 -1.29
H 2.46 1.56 2.58
H 0.26 2.05 2.94
H -0.20 0.98 1.13

21
product, -11 kJ/mol relative to the reactant
C -1.23 -0.99 -2.51
Si -1.25 0.42 -1.30
C -0.28 0.06 0.28
C -0.61 -1.34 0.83
C 1.19 0.22 0.08
O 1.64 -0.51 -0.96
N 2.03 0.94 0.71
C 1.69 1.61 1.88
N 1.06 1.07 2.84
H -1.67 -1.89 -2.08
H -0.21 -1.22 -2.82
H -1.81 -0.74 -3.40
H -0.71 1.65 -1.92
H -2.65 0.69 -0.88
H -0.12 -1.49 1.79
H -0.27 -2.12 0.14
H -1.68 -1.46 0.96
H 2.59 -0.35 -1.00
H 2.08 2.63 1.90
H 0.98 1.74 3.61
H -0.59 0.79 1.03

Bond lengths, start to saddle to product (Å; atoms in order): N9–H21 1.01, 1.32, 2.47; C3–H21 2.56, 1.38, 1.09